[R]C1CCC1=O (retro-[2+2] cycloaddition): computed barriers against R (gas phase, no zero-point energy; products apart; closed-shell steps only; lowest routes found; machine-learned potential)

R = acetoxy: CC(=O)OC1CCC1=O → C=C.CC(=O)OC=C=O

| R | barrier (kcal/mol) | reaction energy (kcal/mol) |
|---|---|---|
| cyclopropyl | 49.6 ± 0.3 | 28.2 ± 0.3 |
| chloromethyl | 51.6 ± 0.5 | 29.3 ± 0.5 |
| 2-thienyl | 44.2 ± 0.7 | 27.6 ± 0.7 |
| fluoromethyl | 52.5 ± 0.5 | 28.0 ± 0.5 |
| methylthio | 53.8 ± 0.5 | 28.3 ± 0.5 |
| phenyl | 45.4 ± 0.5 | 25.9 ± 0.4 |
| acetoxy | 51.5 ± 0.4 | 36.2 ± 0.4 |
| methoxycarbonyl | 49.0 ± 0.4 | 23.3 ± 0.4 |
| ethynyl | 47.5 ± 0.3 | 26.4 ± 0.3 |
| carboxy | 48.5 ± 0.3 | 22.9 ± 0.3 |
| tert-butyl | 52.7 ± 0.4 | 28.8 ± 0.4 |
| methylsulfonyl | 54.9 ± 0.6 | 29.3 ± 0.6 |
| nitro | 52.3 ± 0.6 | 29.8 ± 0.6 |
| dihydroxyboryl | 55.0 ± 0.6 | 19.7 ± 0.6 |
| trifluoromethyl | 54.6 ± 0.6 | 29.3 ± 0.6 |
| 4-methylphenyl | 45.0 ± 0.5 | 25.9 ± 0.5 |
| trimethylsilyl | 56.1 ± 0.6 | 20.7 ± 0.6 |
| dimethylphosphino | 52.9 ± 0.6 | 24.3 ± 0.6 |
| trifluoromethoxy | 52.1 ± 0.7 | 41.7 ± 0.7 |
| fluoro | 52.8 ± 0.5 | 42.1 ± 0.4 |
| amino | 47.6 ± 0.4 | 33.9 ± 0.4 |
| cyanomethyl | 51.8 ± 0.6 | 31.2 ± 0.6 |
| methyl | 51.4 ± 0.3 | 29.1 ± 0.3 |
| isopropenyl | 46.0 ± 0.3 | 24.6 ± 0.3 |
| acetamido | 47.2 ± 0.6 | 33.7 ± 0.6 |
| chloro | 51.2 ± 0.5 | 35.4 ± 0.4 |
| difluoromethyl | 56.4 ± 0.6 | 29.3 ± 0.6 |
| cyano | 47.0 ± 0.5 | 26.7 ± 0.5 |
| phenoxy | 52.6 ± 0.5 | 37.9 ± 0.5 |
| 4-(trifluoromethyl)phenyl | 44.5 ± 1.1 | 25.3 ± 1.1 |
| oxiranyl | 50.2 ± 0.3 | 28.1 ± 0.3 |
| 2-oxopropyl | 52.0 ± 0.4 | 29.3 ± 0.4 |
| 4-chlorophenyl | 45.0 ± 0.9 | 26.2 ± 0.8 |
| 4-pyridyl | 45.7 ± 0.8 | 25.4 ± 0.8 |